Nc1ccc(C2CS2)cc1 with 7 partners: lowest computed barriers found (gas phase, electronic energies; relative to separate molecules; from a machine-learned potential, ±0.8 kcal/mol)

| partner | products | barrier (kcal/mol) | reaction energy (kcal/mol) |
|---|---|---|---|
| hydrogen chloride | N[C@]1(Cl)C=CC([C@H]2CS2)=CC1 | 30.7 | 14.9 |
| hydroxyborane | Nc1ccc(CCSBO)cc1 | 32.1 | -46.8 |
| methylborane | CB[C@H]1C=C([C@H]2CS2)CC=C1N | 35.2 | -2.5 |
| dimethylborane | CB(C)[C@@]1([C@H]2CS2)C=C[C@H](N)C=C1 | 38.7 | 7.6 |
| borane | B[C@H]1C=C(N)CC=C1[C@@H]1CS1 | 39.5 | 1.3 |
| hydrogen cyanide | N=C[C@H]1C=C([C@@H]2CS2)C=CC1=N | 39.6 | 19.2 |
| formic acid | OC(O)Nc1ccc(C2CS2)cc1 | 41.4 | 0.5 |